Calculated reactions (gas phase, no zero-point energy; relative to separate molecules; closed-shell steps only; from a machine-learned potential)

C/C(N)=C/OP

| product | barrier (kcal/mol) | kind |
|---|---|---|
| CC(=N)C=O.P | 50.9 ± 2.0 |  |

C1=NN2CC2CN1

| product | barrier (kcal/mol) | kind |
|---|---|---|
| C=CC/N=N/C=N | 42.4 ± 0.6 |  |
| CC1CN=CN=N1 | 61.4 ± 0.5 |  |
| [C]1NCC2CN2N1 | 68.5 ± 0.5 | [1,2] hydrogen shift |
| C1=NCCCN=N1 | 76.5 ± 0.7 |  |
| [C-]#[N+]N1CC1CN | 90.6 ± 0.5 |  |

COP1NC2C=CN21

| product | barrier (kcal/mol) | kind |
|---|---|---|
| COP1N=CC=CN1 | 20.2 ± 0.6 | ring opening |
| CO/P=N\C=C/C=N | 28.2 ± 0.6 |  |
| C1=CN=C1.COP=N | 46.6 ± 0.6 | retro-[4+2] cycloaddition |
| CO/P=N\C1CC=N1 | 56.0 ± 0.6 |  |

B/C(C)=C\C(S)=C(C)C

| product | barrier (kcal/mol) | kind |
|---|---|---|
| B=C(C)/C=C(/S)C(C)C | 21.1 ± 0.6 | [1,5] hydrogen shift |
| BC/C(C)=C(S)\C=C\C | 35.8 ± 0.6 |  |

BC(=C)C(=C)N(O)CC

| product | barrier (kcal/mol) | kind |
|---|---|---|
| BC1CON(CC)C1=C | 50.5 ± 0.6 |  |
| BC1=C(C)N(CC)OC1 | 77.5 ± 0.6 |  |
| BC1CCCN(O)C1=C | 79.4 ± 0.6 |  |

C#CC(O)SC

| product | barrier (kcal/mol) | kind |
|---|---|---|
| C=C=CO.C=S | 40.3 ± 0.4 |  |
| C#CC=O.CS | 47.3 ± 0.4 | loss of methanethiol |
| CSC=C=CO | 52.1 ± 0.4 | [1,3] shift of a group |
| C=C(C=O)SC | 54.4 ± 0.4 |  |
| C#C.CSC=O | 70.1 ± 0.4 | loss of acetylene |
| C=C1OC1SC | 74.0 ± 0.4 |  |

C=C1CC1(O)C(C)C

| product | barrier (kcal/mol) | kind |
|---|---|---|
| C=C(C)C(=O)C(C)C | 29.0 ± 2.1 |  |
| C=C1C=C1C(C)C.O | 70.0 ± 0.3 | loss of water |
| C=CC.CC1=C(O)C1 | 73.5 ± 0.3 | loss of propene |

C=NC(N)(C=N)CC

| product | barrier (kcal/mol) | kind |
|---|---|---|
| C#N.CC/C(N)=N\C | 42.2 ± 0.6 | loss of hydrogen cyanide |
| C#N.CC/C(N)=N/C | 44.8 ± 0.6 | loss of hydrogen cyanide |
| C#N.CC/C(N)=C/N | 50.6 ± 0.6 | loss of hydrogen cyanide |
| C=N.CCC(=N)C=N | 60.0 ± 0.6 |  |
| C=C.C=N/C(N)=C/N | 62.8 ± 0.6 | loss of ethylene |
| CCC1(N)C=NCN1 | 79.9 ± 0.6 |  |
| C=NC(=N)C=N.CC | 102.0 ± 0.6 | loss of ethane |
| C=N.C=NC(=N)CC | 102.1 ± 0.6 |  |

C/C(C=O)=N\C=C=N

| product | barrier (kcal/mol) | kind |
|---|---|---|
| C=C(C=O)/N=C\C=N | 34.2 ± 0.6 | [1,5] hydrogen shift |

C=NC[SiH3].C=[B-](S)C#[O+]

| product | barrier (kcal/mol) | kind |
|---|---|---|
| C=[B-](S)/C=[O+]/C/N=C/[SiH3] | 48.2 ± 0.7 | addition |
| C=NC(=O)B(S)CC[SiH3] | 49.9 ± 2.1 |  |
| C=NCC(=O)B(S)C[SiH3] | 53.6 ± 0.6 |  |

C=C[C@H](C)[C@@H]1N=C1O

| product | barrier (kcal/mol) | kind |
|---|---|---|
| C[C@H]1[C@@H](C)[C@H]1N=C=O | 38.5 ± 0.6 |  |
| C/C=C\CC1(O)C=N1 | 43.6 ± 0.6 | [3,3] sigmatropic shift |
| C[C@@H]1C(N=C=O)[C@H]1C | 45.5 ± 0.6 |  |
| C[C@H]1CCN2C(=O)[C@H]12 | 55.3 ± 0.6 |  |
| C/C=C/CN1C=C1O | 56.0 ± 0.6 | [3,3] sigmatropic shift |
| C=C[C@H](C)[C@@H]1NC1=O | 60.7 ± 0.6 | [1,3] hydrogen shift |

COC(C)(C)CCF

| product | barrier (kcal/mol) | kind |
|---|---|---|
| C=CC(C)(C)OC.F | 63.2 ± 0.6 | loss of hydrogen fluoride |
| C=C(C)CCF.CO | 67.2 ± 0.6 | loss of methanol |
| CC1(C)CCCO1.F | 84.8 ± 0.6 | loss of hydrogen fluoride |
| COC(C)(C)C(C)F | 85.1 ± 0.6 |  |
| COC1(C)CCC1.F | 95.1 ± 0.6 | loss of hydrogen fluoride |